Isomers, calculated energies in kcal/mol (gas phase, electronic energies; best shapes found)

O=CC1=C(F)C=CCO1 < O=C=C1OCCC=C1F < O=C=C=C(F)CCC=O < O=CC/C=C(/F)C#CO < O=C1C2=C(F)C1CCO2
0.0, 6.9 ± 0.6, 7.4 ± 0.6, 28.6 ± 0.6, 59.9 ± 0.7

---

N=C(Cl)COC(=O)S < N=C(S)COC(=O)Cl < N=C(O)COC(=S)Cl < N=C1COC(S)(Cl)O1
0.0, 2.6 ± 0.6, 8.9 ± 0.6, 11.9 ± 0.6

---

CO/C=C\C1=CPC1=O < CO/C=C/C12CP1C2=O < COC=C=C1CPC1=O < COC=C=C1CP=C1O
0.0, 3.9 ± 0.6, 16.7 ± 0.6, 19.2 ± 0.6

---

NCNP1CCCO1 < C=CCP(O)NCN < CCCO/P=N/CN < NCNPCCC=O < NC/N=P/CCCO
0.0, 8.6 ± 0.6, 14.1 ± 0.6, 27.4 ± 0.6, 35.2 ± 0.6

---

CC(C)CC(C)NC=S < CC(C)[C@@H]1[C@H](C)N[C@@H]1S < CC(C)[C@@H]1[C@H](C)[NH2+][C@@H]1[S-]
0.0, 21.9 ± 0.6, 35.7 ± 0.7

---

CC#CC(=O)/C(C)=C\N < CC#CC(O)C(C)=C=N < CC#C[C@@H]1O[C@@]1(C)C=N < C=C=C=CC(C)(O)C=N < C=C(C=N)OC=C=CC
0.0, 29.7 ± 0.6, 30.4 ± 0.6, 30.7 ± 0.6, 34.4 ± 0.6

---

C[C@@H]1CCNN[C@H]1C < CCC(C)CCN=N < C=CC(C)CCNN < C[C-]1CCN[NH2+]C1C < C[C@@H]1C[CH-]N[NH2+][C@H]1C
0.0, 11.4 ± 0.6, 20.4 ± 0.6, 72.0 ± 0.6, 72.3 ± 0.6

---

O=C=C/N=C\C=C\[SiH3] < O=C=C/N=C/CC=[SiH2] < O=C=C=N[C@@H]1C[C@H]1[SiH3]
0.0, 21.4 ± 0.6, 29.1 ± 0.6

---

C/N=C(\[SiH3])C(C)C(C)C < CN/C([SiH3])=C(\C)C(C)C < CN[C@@H]1[SiH2][C@]1(C)C(C)C < C[NH2+]C(=[SiH2])[C-](C)C(C)C
0.0, 1.8 ± 0.6, 16.9 ± 0.7, 46.2 ± 0.6

---

CCCC(=O)/C=N/S < CCCC1C=NSO1 < CCC/C(O)=C\N=S < CCCC(=O)CN=S < CC/C=C(\[O-])C[NH+]=S
0.0, 7.6 ± 2.1, 16.6 ± 2.1, 19.3 ± 2.1, 35.5 ± 2.1